Calculated reactions, lowest barriers found (gas phase, no zero-point energy; reactants and products apart; closed-shell steps only)

C[C@H]1OCCO[C@@H]1N
  CC(C=N)OCCO   Ea = 60.6 ± 0.6 kcal/mol, reaction energy 14.0 ± 0.6 kcal/mol
  C/C(=C\N)OCCO   Ea = 72.0 ± 0.6 kcal/mol, reaction energy 15.7 ± 0.6 kcal/mol
  C=CC(N)OCCO   Ea = 75.1 ± 0.6 kcal/mol, reaction energy 16.6 ± 0.6 kcal/mol
  CC1=COCCO1.N   Ea = 82.1 ± 0.6 kcal/mol, reaction energy 17.3 ± 0.6 kcal/mol  (loss of ammonia)
  C=CO[C@H](N)[C@@H](C)O   Ea = 89.3 ± 0.6 kcal/mol, reaction energy 10.3 ± 0.6 kcal/mol
  C=CO[C@H](C)[C@@H](N)O   Ea = 91.1 ± 0.6 kcal/mol, reaction energy 10.6 ± 0.6 kcal/mol
  C[C@@H]1O[C@H](C)[C@@H](N)O1   Ea = 95.1 ± 0.6 kcal/mol, reaction energy -8.1 ± 0.6 kcal/mol

C[C@H]1C[C@]12CC2(O)O
  C[C@H]1C[C@@]1(C)C(=O)O   Ea = 44.5 ± 0.3 kcal/mol, reaction energy -46.9 ± 0.3 kcal/mol
  C[C@H]1C[C@]12CC2=O.O   Ea = 50.7 ± 0.3 kcal/mol, reaction energy 17.1 ± 0.3 kcal/mol  (loss of water)
  C[C@H]1C[C@]12C=C2O.O   Ea = 83.4 ± 0.3 kcal/mol, reaction energy 43.5 ± 0.3 kcal/mol  (loss of water)

CC1(C)NC/C1=C\O
  CC1(C)[NH2+]C/C1=C\[O-]   Ea = 57.9 ± 0.6 kcal/mol, reaction energy 30.6 ± 0.6 kcal/mol  ([1,5] hydrogen shift)
  CC1(C)N2CC21CO   Ea = 87.3 ± 0.6 kcal/mol, reaction energy 14.7 ± 0.6 kcal/mol

C=CC(O)N=S
  C=C/C(O)=[NH+]/[S-]   Ea = 25.7 ± 2.0 kcal/mol, reaction energy -31.7 ± 2.0 kcal/mol  ([1,2] hydrogen shift)
  OC1C2C[N+]12[S-]   Ea = 37.4 ± 2.0 kcal/mol, reaction energy 25.3 ± 2.0 kcal/mol
  C#C.O/C=N\S   Ea = 44.0 ± 2.0 kcal/mol, reaction energy 16.0 ± 2.0 kcal/mol  (loss of acetylene)
  C=C/C(O)=N\S   Ea = 47.0 ± 2.0 kcal/mol, reaction energy -28.3 ± 2.0 kcal/mol  ([1,3] hydrogen shift)
  C=C/C=N/SO   Ea = 50.5 ± 2.0 kcal/mol, reaction energy -17.6 ± 2.0 kcal/mol  ([1,3] shift of a group)

C=C(O)P(C)Cl.NC/N=C\S
  CP(Cl)C(=O)CC(S)NCN   Ea = 15.6 ± 0.8 kcal/mol, reaction energy -22.1 ± 0.8 kcal/mol  (addition)

CCN(/C=C/O)OC
  C=O.CC/N=C\CO   Ea = 29.8 ± 0.6 kcal/mol, reaction energy -19.6 ± 0.6 kcal/mol  (loss of formaldehyde)
  CCN/C(=C\O)OC   Ea = 102.2 ± 0.7 kcal/mol, reaction energy -36.7 ± 0.6 kcal/mol